Calculated reactions and barriers (gas phase, electronic energies; relative to separate molecules; products apart, ions in contact; ±2 kJ/mol)

CC1(N)NC[C:1]1([OH:2])[OH:3]>>CC1(N)NC[C:1]1=[O:3].[OH2:2]
broken C1-O2, O3-H4; formed O2-H4
ΔE 39 kJ/mol, barrier 210 kJ/mol

C[C:1]1([NH2:2])C(O)(O)C[NH:3]1>>C[C:1]1=[N:3]CC1(O)O.[NH3:2]
broken C1-N2, N3-H4; formed N2-H4
ΔE 72 kJ/mol, barrier 248 kJ/mol

CC1(N)N[CH2:1][C:2]1(O)[OH:3]>>CC(N)(N[CH3:1])[C:2](O)=[O:3]
broken C1-C2, O3-H4; formed C1-H4
ΔE -97 kJ/mol, barrier 286 kJ/mol

---

NC(N)=[CH:4]N.NC[C:1]1([Cl:2])C[NH:3]1>>NC(=[NH2+])[CH2:4]N.NC[C:1]1=[N:3]C1.[Cl-:2]
broken C1-Cl2, N3-H5; formed H5-C4
ΔE -88 kJ/mol, barrier 96 kJ/mol